Loss of hydrogen chloride, calculated (gas phase, electronic energies; products apart; closed-shell steps only; machine-learned potential, ±0.6 kcal/mol)

(barrier, reaction energy; kcal/mol)
CCC(Cl)(C=O)/C(C)=C/OC>>CCC(=C=O)/C(C)=C/OC.Cl  52  +16
N=C(Cl)N1N=C1N=C=C=O>>Cl.N#CN1N=C1N=C=C=O  52  +13
Nc1ccc([C@H]2C(=O)N[C@H]2Cl)cc1>>Cl.Nc1ccc(C2C=NC2=O)cc1  43  +29
C/C=C1/CNCC(Cl)C1>>C/C=C1\C=CCNC1.Cl  57  +17
O=C1CC(Cl)N1>>Cl.O=C1CC=N1  44  +30
C=CCC(N)(S)Cl>>C=CCC(N)=S.Cl  18  -1
N[C@]1(Cl)CC=N[C@]1(S)Cl>>Cl.NC1(Cl)C=CN=C1S  30  +13
C[C@H]1C(=O)N[C@H]1Cl>>CC1C=NC1=O.Cl  43  +30
CON(C[C@H](O)Cl)[C@H](N)CO>>CON(CC=O)C(N)CO.Cl  43  +13
CS[C@H](O)[C@H](Cl)ON>>CS/C(O)=C/ON.Cl  42  +19